Isomers by computed energy, kcal/mol (gas phase, electronic energies; best shapes found; machine-learned potential)

OCCc1cc[nH]c1 < OCCC1=CC=NC1 ≈ OCCC1=CCN=C1 < C1=C2CCOC2CN1 < C1=C[C@H]2CCO[C@@H]2N1 < C1=[NH+][CH-]C2(C1)CCO2
0, 16 ± 1, 16 ± 1, 24 ± 1, 31 ± 1, 62 ± 1

S=C1CCC(CCl)O1 < O[C@H]1CCC(=S)[C@H]1Cl < CC[C@@H]1OC(=S)[C@H]1Cl < S[C@]12CC[C@H](O1)[C@@H]2Cl
0, 6 ± 1, 18 ± 1, 26 ± 1

CC(C)=C1C=CC(N)=C1 < CC(C)C1=CC(=N)C=C1 < CC(C)C1=C=CC(N)=C1 ≈ CC(C)C1=CC(N)=C=C1
0, 5 ± 2, 64 ± 2, 64 ± 2

NC(=C\F)/C(=N/S)NO < N[C@H]1[C@H](F)N(S)[C@@]12NO2 < NC1=C(NO)N(S)C1F
0, 15 ± 1, 20 ± 1